Calculated relative energies of isomers, kJ/mol (gas phase, no zero-point energy; best shapes found; machine-learned potential, ±3 kJ/mol)

isomer,energy
CC1(N)CCSC1,0
CCSCC(C)=N,51
CSCCC(C)=N,58

isomer,energy
C[C@]1(F)CSC(=O)[C@H]1Cl,0
C[C@]1(F)CS[C@@]1(Cl)C=O,107
CC(F)(CS)C(Cl)=C=O,144
CC(F)(S)CC(Cl)=C=O,147
C[C@]1(F)[C@H](S)[C@]1(Cl)C=O,170

isomer,energy
CP(C)CC1=NOC(C)(O)C1,0
CC(=O)C/C(CP(C)C)=N\O,29
CC(=O)C/C(CP(C)C)=[NH+]\[O-],69

isomer,energy
CC1=C(F)/C(=C\P)CC1,0
C[C@]12C[C@H]1[C@H](P)C=C2F,46
CC1(/C(F)=C\C=P)CC1,93
CC/C(C)=C(\F)C#CP,115
CC1(/C(F)=C2\CP2)CC1,133
CC1(C(F)C2=CP2)CC1,172
CC1(C(F)=C=CP)CC1,172